Computed reactions and their energies (electronic energies, gas phase; ±2 kJ/mol)

CN1CCC(=[S:1])[NH:2]1 → CN1CCC([SH:1])=[N:2]1 ([1,3] hydrogen shift): broken N2-H3; formed S1-H3; ΔE +7 kJ/mol

C[N:1]1CCC(=S)[NH:2]1 → C[NH+:1]1CCC([S-])=[N:2]1 ([1,2] hydrogen shift): broken N2-H3; formed N1-H3; ΔE +71 kJ/mol

C1C[N:2]([CH3:1])[NH:4]C1=[S:3] → C(C[N:2]=[CH2:1])C([SH:3])=[NH:4] (rearrangement): broken C1-H5, N2-N4; formed S3-H5; ΔE -8 kJ/mol

CN1C[CH2:1]C(=[S:2])N1 → CN1C[CH:1]=C([SH:2])N1 ([1,3] hydrogen shift): broken C1-H3; formed S2-H3; ΔE +69 kJ/mol